Calculated reactions, lowest barriers found (gas phase, no zero-point energy; products apart; closed-shell steps only; machine-learned potential, ±0.6 kcal/mol)

CC(C)(C)C(F)C(N)N

| product | barrier (kcal/mol) | reaction energy (kcal/mol) | kind |
|---|---|---|---|
| CC(C)(C)C(F)C=N.N | 58.1 | +13.2 | loss of ammonia |
| CC(C)(C)C=C(N)N.F | 64.1 | +8.4 | loss of hydrogen fluoride |
| CC(C)(C)[C-](F)C(N)[NH3+] | 72.4 | +68.7 | [1,3] hydrogen shift |
| CC(C)(C)/C(F)=C/N.N | 74.8 | +13.5 | loss of ammonia |

CC1=NCC1=C=CS

| product | barrier (kcal/mol) | reaction energy (kcal/mol) | kind |
|---|---|---|---|
| C=NC(C)=C=C=CS | 34.6 | +5.8 | ring opening |
| CC1=NC/C1=C\C=S | 46.0 | -17.5 | [1,3] hydrogen shift |
| CC1=NC/C1=C/C=S | 46.1 | -17.1 | [1,3] hydrogen shift |
| CC1=NCC1C1=CS1 | 55.9 | +15.6 |  |
| C=C=NCC#CCS | 61.1 | +9.6 |  |